Isomers, calculated energies in kJ/mol (electronic energies, gas phase; best shapes found)

| isomer | energy |
|---|---|
| C#CN=S=N | 0 |
| C#C/N=[NH+]\[S-] | 22 ± 2 |
| C#C/N=[NH+]/[S-] | 42 ± 2 |
| C#CN1NS1 | 129 ± 2 |

---

| isomer | energy |
|---|---|
| CO/C=C/N=N | 0 |
| COC1C=NN1 | 50 ± 2 |
| COC1=[NH+][N-]C1 | 166 ± 2 |

---

| isomer | energy |
|---|---|
| C=C(C)/N=C(/C)[SiH2]O | 0 |
| CC1=NC(C)([SiH2]O)C1 | 7 ± 2 |
| C=C1CC(C)([SiH2]O)N1 | 43 ± 2 |

---

| isomer | energy |
|---|---|
| C[C@@H]1O[C@@H](N(C)Cl)C1=O | 0 |
| C[C@@H]1O[C@@]1(C=O)N(C)Cl | 44 ± 3 |
| C=C[C@]1(O)O[C@@H]1N(C)Cl | 58 ± 3 |
| C[C@@H]1O[C@]12O[C@@H]2N(C)Cl | 126 ± 3 |

---

| isomer | energy |
|---|---|
| C=C(CC(C)=N)C(C)=O | 0 |
| C=C1CC(=N)COC1C | 35 ± 3 |
| C=C1CC(=C)C(C)ON1 | 188 ± 3 |
| C=C(C/C(C)=C/C)N=O | 235 ± 3 |

---

| isomer | energy |
|---|---|
| N=CC1C=C(Cl)C=C(O)C1=O | 0 |
| O=C1[C@@H]2C=N[C@@]1(O)C=C(Cl)C2 | 3 ± 3 |
| N=CC1CC(Cl)=CC(=O)C1=O | 4 ± 3 |
| O=C1C(=O)[C@@H]2C=C(Cl)[C@H]1NC2 | 22 ± 3 |
| C=C(Cl)C1NC=CC(=O)C1=O | 27 ± 3 |
| N=C/C=C\C(Cl)=C/C(=O)C=O | 104 ± 3 |
| [NH+]#C[C@@H]1C[C@@H](Cl)C=C([O-])C1=O | 274 ± 9 |

---

| isomer | energy |
|---|---|
| C=CC1=C(C)SC/C1=C/C | 0 |
| C=C1CC=C(C)/C1=C(\C)S | 6 ± 3 |
| C=CC(/C(C)=C\C)=C1\CS1 | 101 ± 3 |
| C=C=C(C(C)=S)/C(C)=C\C | 113 ± 3 |
| C=CC1(C)C(C)=C1C(C)=S | 175 ± 3 |

---

| isomer | energy |
|---|---|
| CN=C=C1CC=C1C | 0 |
| C=CC(C)=C=C=NC | 5 ± 2 |
| C=CC(C)C#CN=C | 26 ± 2 |
| C=C=C(C)C#CNC | 73 ± 2 |
| C/C=C1\CC1=C=NC | 74 ± 2 |

---

| isomer | energy |
|---|---|
| CC/N=C(\COC)C(C)C | 0 |
| C=C(C(C)C)N(CC)OC | 130 ± 3 |
| C=C([C-](C)C)[NH+](CC)OC | 382 ± 3 |

---

| isomer | energy |
|---|---|
| CC1=CSC=C(N)C1F | 0 |
| CC1=CSCC(=N)C1F | 13 ± 3 |
| CC1=CSC=C([NH3+])[C-]1F | 275 ± 3 |